Calculated reaction energies (gas phase, no zero-point energy; products apart; closed-shell steps only; ±0.8 kcal/mol)

C=C(CC)O[C@@](C)(F)[C@@H](C)O

| product | reaction energy (kcal/mol) |
|---|---|
| C=C(F)C(C)O.C=C(O)CC | 23.0 |
| CC[C@@H]1CO[C@H](C)[C@](C)(F)O1 | -10.2 |
| C.C=C(CC)OC(C)(F)C=O | 15.4 |
| C=C(CC)OC(C)F.C=CO | 23.3 |